Computed activation energies (gas phase, no zero-point energy; closed-shell steps only; from a machine-learned potential)

CN(CCCO)C(=O)CCN

| product | barrier (kcal/mol) |
|---|---|
| CN(CCCO)/C(O)=C/CN | 54 ± 1 |
| C/N=C(/O)CCN.C=CCO | 65 ± 1 |
| C=N.CC(=O)N(C)CCCO | 84 ± 2 |
| C=CCO.CNC(=O)CCN | 85 ± 1 |
| C=CO.CN(C)C(=O)CCN | 88 ± 2 |
| C=O.CCN(C)C(=O)CCN | 98 ± 1 |

CC(C)CN(C)C(=O)Cc1cccs1

| product | barrier (kcal/mol) |
|---|---|
| CC(C)C[NH+](C)/C([O-])=C/c1cccs1 | 69 ± 1 |

CN(C)C(=O)CS(C)=O

| product | barrier (kcal/mol) |
|---|---|
| CN(C)/C([O-])=C/[S+](C)O | 46 ± 1 |
| CN(C)/C([O-])=C\[S+](C)O | 50 ± 1 |
| [CH2-][S+](O)CC(=O)N(C)C | 52 ± 1 |
| CN(C)/C(O)=C/S(C)=O | 54 ± 1 |
| [CH2-][S+]1CC(O)(N(C)C)O1 | 64 ± 1 |

COCN(C)C(=O)COC(F)(F)F

| product | barrier (kcal/mol) |
|---|---|
| C=O.CN(C)C(=O)COC(F)(F)F | 80 ± 1 |
| C.CN(C=O)C(=O)COC(F)(F)F | 92 ± 2 |
| C.COC/N=C1\OC1OC(F)(F)F | 110 ± 1 |

C=CCN(C)C(C)=O

| product | barrier (kcal/mol) |
|---|---|
| C=CCO/C(C)=N/C | 56 ± 1 |
| C=CC.C=NC(C)=O | 57 ± 1 |
| C=CCO/C(C)=N\C | 60 ± 1 |
| C=CCN(C)C(=C)O | 66 ± 1 |
| C=C1OC(C)CN1C | 68 ± 1 |
| CN1C=CCC1(C)O | 69 ± 1 |
| C/N=C(/C)O.C=C=C | 81 ± 1 |
| CC1CC(=O)N(C)C1 | 89 ± 1 |
| CC1=NCC(C)CO1 | 95 ± 1 |
| C=CC(C)=O.C=NC | 98 ± 1 |
| CC(=O)N1CCCC1 | 100 ± 1 |

C=C(C)CN(C)C(=O)CCC(=O)O

| product | barrier (kcal/mol) |
|---|---|
| C=C(C)CO/C(CCC(=O)O)=N/C | 59 ± 1 |
| CC1(C)CN=C(CCC(=O)O)OC1 | 97 ± 1 |
| C[C@@H]1C[C@H](CC(=O)O)C(=O)N(C)C1 | 103 ± 1 |
| C=C(C)/C=N\C.O=C(O)CC[C]O | 109 ± 1 |